Isomers by computed energy, kcal/mol (electronic energies, gas phase; best shapes found; machine-learned potential)

isomer,energy
C=CC(=O)C#CN,0.0
N=C=CC1=CCO1,15.6 ± 0.5
N=C=C=C1CCO1,18.4 ± 0.5
N=C=C=C=CCO,22.6 ± 0.6
NC#CC1=CCO1,27.7 ± 0.5
NC=C=C1C=CO1,28.9 ± 0.5
NC#C[C-]1CC=[O+]1,68.2 ± 2.1